Ring closure (ring of 6), calculated (electronic energies, gas phase; closed-shell steps only; from a machine-learned potential, ±0.7 kcal/mol)

(barrier, reaction energy; kcal/mol)
CC1=C=C[C@@H](F)O[C@H]1CN>>CC1=[C-][C@H]2[NH2+]C[C@@H]1O[C@@H]2F  20.0  16.2
C#C/C=C(\C=C)SC>>CSC1=CCC=C=C1  37.9  10.7
C=C=C=C(CCC)N=N>>CCCC1=NNCC#C1  35.2  13.0
C=C([O-])c1ccc(C#N)cc1>>N#CC12C=CC(=C([O-])C1)C=C2  83.7  63.8
C=NC#CC(=O)F>>FC1=C=C=NCO1  55.8  47.0
C=C(F)C1=NC(O)=CCO1>>OC1=NC2=C(F)CC1CO2  66.6  45.6